Calculated reaction path (gas phase, electronic energies; from a machine-learned potential, ±0.5 kcal/mol)

O=C=C(F)C(O)=S → O=C1SC(O)=C1F (ring closure (ring of 4))

8
reactant, positions in Å
O 1.605 -1.948 1.239
C 1.113 -0.987 0.842
C 0.618 0.195 0.436
F 1.222 1.319 0.862
C -0.518 0.197 -0.421
O -0.927 1.415 -0.762
S -1.211 -1.212 -0.905
H -1.694 1.300 -1.337

8
transition state, 1.8 kcal/mol above the reactant
O 1.487 -1.964 1.152
C 0.919 -1.062 0.699
C 0.638 0.264 0.450
F 1.343 1.281 0.954
C -0.466 0.308 -0.385
O -0.978 1.450 -0.802
S -1.001 -1.251 -0.745
H -1.734 1.256 -1.368

8
product, -0.3 kcal/mol relative to the reactant
O 1.396 -1.960 1.084
C 0.746 -1.123 0.570
C 0.657 0.312 0.462
F 1.425 1.235 1.018
C -0.419 0.409 -0.353
O -1.019 1.482 -0.833
S -0.816 -1.296 -0.606
H -1.761 1.223 -1.386

Bond lengths, start to saddle to product (Å; atoms in order): C2–S7 2.92, 2.41, 1.96


NC12CNC(=CC1=O)C2 → C=C1C=C([O-])C(=[NH2+])CN1 (ring opening)

17
reactant, positions in Å
N -0.671 -1.718 0.820
C -0.079 -0.553 0.260
C -1.120 0.538 -0.204
N -0.431 1.403 -1.245
C 0.877 0.842 -1.031
C 1.478 1.209 0.150
C 1.041 0.131 1.095
O 1.279 -0.068 2.258
C 0.764 -0.647 -1.069
H -1.633 -1.574 1.088
H -0.155 -2.019 1.638
H -1.982 0.041 -0.653
H -1.451 1.147 0.636
H -0.783 1.137 -2.156
H 1.484 2.229 0.511
H 1.697 -1.189 -0.956
H 0.163 -1.052 -1.881

17
transition state, 11.6 kcal/mol above the reactant
N -0.784 -1.451 1.174
C -0.223 -0.460 0.485
C -1.181 0.520 -0.219
N -0.443 1.356 -1.223
C 0.858 0.785 -1.051
C 1.470 1.122 0.179
C 1.072 0.086 1.092
O 1.402 -0.258 2.221
C 0.944 -0.564 -1.376
H -1.753 -1.695 1.093
H -0.232 -1.829 1.930
H -1.972 -0.038 -0.727
H -1.644 1.133 0.556
H -0.813 1.144 -2.142
H 1.679 2.124 0.519
H 1.852 -1.111 -1.174
H 0.244 -1.011 -2.075

17
product, -36.1 kcal/mol relative to the reactant
N -1.300 -0.325 2.229
C -0.664 -0.136 1.106
C -1.353 -0.121 -0.210
N -0.534 0.578 -1.173
C 0.840 0.272 -1.193
C 1.474 0.007 0.066
C 0.784 -0.090 1.274
O 1.218 -0.216 2.452
C 1.541 0.316 -2.350
H -2.295 -0.423 2.310
H -0.648 -0.385 3.021
H -1.551 -1.170 -0.483
H -2.318 0.382 -0.124
H -0.934 0.560 -2.097
H 2.550 -0.096 0.070
H 2.608 0.162 -2.341
H 1.062 0.540 -3.293

Bond lengths, start to saddle to product (Å; atoms in order): C2–C9 1.58, 2.20, 4.12


C/C=C(\OC)OCO → C=O.CCC(=O)OC (loss of formaldehyde)

18
reactant, positions in Å
C -0.881 0.862 2.147
C 0.036 0.788 0.967
C 0.178 -0.313 0.217
O -0.466 -1.456 0.523
C -0.903 -2.247 -0.583
O 0.971 -0.465 -0.876
C 1.507 0.718 -1.436
O 0.541 1.520 -2.029
H -1.476 1.774 2.121
H -0.325 0.866 3.086
H -1.557 0.011 2.165
H 0.667 1.640 0.759
H -1.526 -3.022 -0.152
H -0.061 -2.694 -1.105
H -1.486 -1.646 -1.280
H 2.071 1.253 -0.669
H 2.172 0.383 -2.225
H -0.040 1.844 -1.336

18
transition state, 22.5 kcal/mol above the reactant
C -1.100 1.004 1.900
C -0.007 0.925 0.868
C 0.281 -0.287 0.228
O -0.491 -1.341 0.483
C -0.363 -2.458 -0.406
O 1.144 -0.383 -0.716
C 1.136 0.974 -1.738
O 0.045 1.646 -1.577
H -1.366 2.043 2.087
H -0.803 0.559 2.852
H -1.993 0.484 1.559
H 0.881 1.526 1.041
H -1.084 -3.184 -0.052
H 0.643 -2.866 -0.364
H -0.592 -2.159 -1.426
H 2.074 1.420 -1.398
H 1.220 0.415 -2.667
H -0.204 1.497 -0.379

18
product, -17.1 kcal/mol relative to the reactant
C -1.079 0.845 2.019
C -0.096 0.933 0.862
C 0.244 -0.367 0.187
O -0.582 -1.367 0.520
C -0.319 -2.604 -0.151
O 1.155 -0.505 -0.597
C 1.137 1.535 -2.449
O 0.088 2.115 -2.315
H -1.247 1.836 2.435
H -0.703 0.202 2.812
H -2.035 0.447 1.690
H 0.850 1.375 1.169
H -1.042 -3.308 0.246
H 0.696 -2.936 0.051
H -0.447 -2.484 -1.224
H 2.041 1.840 -1.906
H 1.241 0.676 -3.125
H -0.482 1.580 0.071

Changing bonds at start, saddle and product (Å; atoms numbered as listed): O6–C7 1.41, 1.70, 2.75; O8–H18 0.96, 1.23, 2.51; C2–H18 2.53, 1.39, 1.09